Isomers by computed energy, kcal/mol (gas phase, no zero-point energy; best shapes found; machine-learned potential)

C[C@H](C#N)[C@@H](C)Cl < CC(C#N)CCCl < CC(C)C(Cl)C#N < C[C@@H]1C(=N)C[C@H]1Cl < C[C@@H](Cl)[C@@H]1CC1=N < C[C@@H]1[C]NC[C@H]1Cl
0.0, 0.9 ± 0.5, 4.8 ± 0.5, 21.4 ± 0.5, 38.2 ± 0.5, 41.0 ± 0.5

---

C/C(O)=C/C(=N)c1ccccc1 < CC(=O)[C@@H]1N[C@H]1c1ccccc1 < C/C([O-])=C/[NH+]=C/c1ccccc1
0.0, 18.2 ± 0.8, 20.9 ± 0.9

---

C=C(C=C=COCBr)CC=S < C=C(C)C(C#COCBr)C=S < C=C1C[C@@H](S)[C@H]1C#COCBr < C#CCC(S)C=C=COCBr < C=C1C[C@H]2S[C@H]([C]OCBr)[C@@H]12
0.0, 10.9 ± 0.8, 15.7 ± 0.8, 17.9 ± 0.8, 35.7 ± 0.8

---

CC1CC(=O)N/C1=C/Cl ≈ CC1=C(CCl)NC(=O)C1 < CC1CC(=O)N=C1CCl < CC1=C(CCl)N=C(O)C1 < C=C(C)C(CCl)N=C=O < CC1C=C(O)N=C1CCl < CC(C=C=O)C(=N)CCl < C=C/C(CCl)=N\C(=C)O
0.0, 0.0, 5.8 ± 0.6, 11.3 ± 0.6, 15.7 ± 0.6, 18.2 ± 0.6, 33.1 ± 0.6, 41.5 ± 0.6

---

CCC(O)C(=O)C(=N)Br < N=C(Br)C(O)CCC=O < N/C(Br)=C(/O)CCC=O < N=C(Br)[C@@]1(O)CC[C@H]1O < N/C(Br)=C(/O)C/C=C/O < N[C@@]1(Br)O[C@@H]2CC[C@@]21O < N[C@]1(Br)O[C@@]12CC[C@H]2O
0.0, 1.9 ± 0.6, 2.3 ± 0.6, 10.0 ± 0.6, 12.0 ± 0.6, 20.8 ± 0.6, 27.0 ± 0.6

---

C#C/N=C1\CCNSC1 < C#CN1SNCCC1=C < C=C=NC(=C)CCN=S < C#CN(SN=C)C(=C)C < C#CCCNSN=C=C < C#C/N=C(\C)CCN=S
0.0, 16.3 ± 0.6, 22.4 ± 2.1, 25.4 ± 0.6, 25.6 ± 0.6, 29.5 ± 2.1